[R]CBr with hydroxide (hydrogen transfer between molecules): computed barriers against R (gas phase, no zero-point energy; relative to the pair in contact; lowest routes found; from a machine-learned potential)

R = tert-butyl: CC(C)(C)CBr.[OH-] → CC(C)(C)[CH-]Br.O

barrier, eV
CS(=O)CBr.[OH-] → C/S([O-])=C/Br.O: 0.02 ± 0.02
CC(=O)CBr.[OH-] → C/C([O-])=C\Br.O: 0.03 ± 0.02
BrCc1ccco1.[OH-] → Br[CH-]c1ccco1.O: 0.12 ± 0.02
CBr.[OH-] → O.[CH2-]Br: 0.14 ± 0.01
BrCOc1ccccc1.[OH-] → Br[CH-]Oc1ccccc1.O: 0.15 ± 0.03
BrCC1CO1.[OH-] → Br[CH-]C1CO1.O: 0.17 ± 0.02
BrCC1CCC1.[OH-] → Br[CH-]C1CCC1.O: 0.18 ± 0.02
C=CCCBr.[OH-] → C=CC[CH-]Br.O: 0.26 ± 0.02
CCBr.[OH-] → C[CH-]Br.O: 0.27 ± 0.01
CC(C)(C)CBr.[OH-] → CC(C)(C)[CH-]Br.O: 0.31 ± 0.02